Calculated reactions (electronic energies, gas phase; machine-learned potential)

reaction, barrier (eV)
C=C1[C@@H]2[C@@H]1C2(C)C -> C=C=CC=C(C)C | 1.76 ± 0.01
C=C1[C@@H]2[C@@H]1C2(C)C -> C=C(C)C1C=C1C | 2.43 ± 0.01
C=C1[C@@H]2[C@@H]1C2(C)C -> C#CC1CC1(C)C | 3.48 ± 0.09
C=C1[C@@H]2[C@@H]1C2(C)C -> CC1=C2C1C2(C)C | 3.82 ± 0.01
C/N=C/C(C#CN)SC -> C/N=C/C=C=CN.C=S | 1.76 ± 0.03
C/N=C/C(C#CN)SC -> CN/C=C(\C#CN)SC | 2.59 ± 0.03
C/N=C/C(C#CN)SC -> C/N=C/C(C=C=N)SC | 3.31 ± 0.03
CC/C(=N/C)C(=O)PC -> C=N/C(CC)=C(\O)PC | 1.65 ± 0.03
CC/C(=N/C)C(=O)PC -> C=P.CCC(=C=O)NC | 2.11 ± 0.03
CC/C(=N/C)C(=O)PC -> CCC(=N/C)/C(O)=P\C | 2.13 ± 0.03
CC/C(=N/C)C(=O)PC -> C=N[C@@]1(CC)O[C@@H]1PC | 2.67 ± 0.03
CC/C(=N/C)C(=O)PC -> CC/C(=N/C)C1OP1C | 2.75 ± 0.09
CC/C(=N/C)C(=O)PC -> C/C=C(/NC)C(=O)PC | 2.92 ± 0.03
BC(C=C)(OCC)OCCN -> CC=O.[BH3-]/C(C=C)=[O+]/CCN | 1.76 ± 0.03
BC(C=C)(OCC)OCCN -> BC(O)(C=C)OCC.C=CN | 3.05 ± 0.03
BC(C=C)(OCC)OCCN -> BC(=C=C)OCCN.CCO | 3.20 ± 0.03
BC(C=C)(OCC)OCCN -> C=CC1=[O+][BH2-]1.CCOCCN | 3.29 ± 0.03
BC(C=C)(OCC)OCCN -> BC(C=C)(OC)OCC.C=N | 3.46 ± 0.09
OCCOC1C=CON1 -> OCCO.c1cnoc1 | 1.61 ± 0.03
OCCOC1C=CON1 -> O=C[C@@H]1N[C@@H]1OCCO | 1.68 ± 0.09
OCCOC1C=CON1 -> C1=CNOC1.O=CCO | 2.19 ± 0.03
OCCOC1C=CON1 -> C=COC1C=CON1.O | 3.36 ± 0.03
CCOC(O)(CC)NC -> CCOC(=O)CC.CN | 1.52 ± 0.03
CCOC(O)(CC)NC -> CCO/C(CC)=N\C.O | 1.98 ± 0.03
CCOC(O)(CC)NC -> CC/C(O)=N\C.CCO | 2.15 ± 0.03
CCOC(O)(CC)NC -> CC.CCOC(=O)NC | 3.23 ± 0.03
CCOC(O)(CC)NC -> CCC(=O)NC.CCO | 3.31 ± 0.03